Calculated reactions (gas phase, electronic energies; relative to separate molecules; products apart, ions in contact; closed-shell steps only; machine-learned potential)

C#CN(C1O[C:2](=[NH:3])OCS1)[OH:1] → C#CN1[C@@H]2O[C@@:2]([NH2:3])(OCS2)[O:1]1 (rearrangement): broken O1-H4; formed O1-C2, N3-H4; barrier 34 ± 1 kcal/mol, ΔE -11 ± 1 kcal/mol

N=C1OCSC(N(C#[CH:1])[OH:2])O1 → N=C1OCSC([N+](=C=[CH2:1])[O-:2])O1 ([1,4] hydrogen shift): broken O2-H3; formed C1-H3; barrier 58 ± 1 kcal/mol, ΔE 5 ± 1 kcal/mol

CC(CF)[C:1](C)([NH2:2])[NH2:3] → CC(CF)[C:1](C)=[NH:3].[NH3:2] (loss of ammonia): broken C1-N2, N3-H4; formed N2-H4; barrier 56 ± 1 kcal/mol, ΔE 11 ± 1 kcal/mol

CC(N)(N)[CH:1](C)[CH2:2][F:3] → CC(N)(N)[C:1](C)=[CH2:2].[FH:3] (loss of hydrogen fluoride): broken C1-H4, C2-F3; formed F3-H4; barrier 61 ± 1 kcal/mol, ΔE 12 ± 1 kcal/mol

CC(CF)[C:1](N)([CH3:2])[NH2:3] → CC(CF)[C:1](N)=[CH2:2].[NH3:3] (loss of ammonia): broken C1-N3, C2-H4; formed N3-H4; barrier 71 ± 1 kcal/mol, ΔE 14 ± 1 kcal/mol

C[CH:1](CF)[C:2](C)(N)[NH2:3] → C/[C:1](CF)=[C:2](/C)N.[NH3:3] (loss of ammonia): broken C1-H4, C2-N3; formed N3-H4; barrier 74 ± 1 kcal/mol, ΔE 14 ± 1 kcal/mol

CC(CF)[C:1](N)([CH3:2])[NH2:3] → CC(CF)[C:1](N)=[NH:3].[CH4:2] (loss of methane): broken C1-C2, N3-H4; formed C2-H4; barrier 89 ± 1 kcal/mol, ΔE 6 ± 1 kcal/mol

C[CH:1]([CH2:2][F:3])[C:4](C)(N)N → C[CH:1]([CH2:2][C:4](C)(N)N)[F:3] (rearrangement): broken C1-C4, C2-F3; formed C1-F3, C2-C4; barrier 93 ± 1 kcal/mol, ΔE -4 ± 1 kcal/mol

C[C:1]1(C)[CH2:2]C=C=[N:3][CH:4]1F → C(C=[CH2:2])#[N:3].C[C:1](C)=[CH:4]F (retro-[4+2] cycloaddition): broken C1-C2, N3-C4; barrier 29 ± 1 kcal/mol, ΔE -14 ± 1 kcal/mol

C[C:1]1(C)[CH2:2][CH:3]=C=N[CH:4]1F → C[C:1](C)=[CH2:2].F/[CH:4]=N\C#[CH:3] (retro-[4+2] cycloaddition): broken C1-C4, C2-C3; barrier 51 ± 1 kcal/mol, ΔE 21 ± 1 kcal/mol

CC1(C)C[CH:1]=C=N[CH:2]1F → CC1(C)C[CH2:1]C#[N+][C-:2]1F (hydrogen shift): broken C2-H3; formed C1-H3; barrier 51 ± 1 kcal/mol, ΔE 13 ± 1 kcal/mol

CC1(C)C(F)N=[C:3]=[CH:2][CH2:1]1 → CC(C)(C(F)[N+]#[C-:3])[CH:1]=[CH2:2] (rearrangement): broken C1-H4, C2-C3; formed C2-H4; barrier 55 ± 2 kcal/mol, ΔE -15 ± 1 kcal/mol

COC[C@H](C)[C@@H:1](Br)[S:2][NH2:3] → COCC(C)[C:1](Br)=[S:2].[NH3:3] (loss of ammonia): broken C1-H4, S2-N3; formed N3-H4; barrier 57 ± 1 kcal/mol, ΔE 6 ± 1 kcal/mol

NS[C@H](Br)[C@H](C[O:2][CH3:1])[CH3:3] → NS[C@H](Br)[C@H](C[OH:2])[CH2:3][CH3:1] (rearrangement): broken C1-O2, C3-H4; formed C1-C3, O2-H4; barrier 109 ± 2 kcal/mol, ΔE -8 ± 1 kcal/mol

C/N=N\C[CH:2]=[CH2:1].O[NH:3]C(F)(F)P1OS1 → C/N=N\C[CH:2]([CH3:1])[N:3](O)C(F)(F)P1OS1 (addition): broken N3-H4; formed C1-H4, C2-N3; barrier 59 ± 1 kcal/mol, ΔE -27 ± 1 kcal/mol

C[S+](C)[CH2-:2].O=[CH:1]/C=C\CF → C[S+](C)[CH2:2][CH:1]([O-])/C=C\CF (addition): formed C1-C2; barrier 4 ± 1 kcal/mol, ΔE -9 ± 1 kcal/mol

C[S+](C)[CH2-:2].O=C/C=[CH:1]\CF → C[S+](C)[CH2:2][CH:1](/C=C/[O-])CF (addition): formed C1-C2; barrier 9 ± 1 kcal/mol, ΔE -16 ± 1 kcal/mol

C[S+]([CH2-:4])[CH3:5].O=C/[CH:1]=C\[CH2:2][F:3] → C[S+]([CH2:4][CH:1](C=O)C=[CH2:2])[CH2-:5].[FH:3] (exchange): broken C2-F3, C5-H6; formed C1-C4, F3-H6; barrier 19 ± 1 kcal/mol, ΔE -9 ± 1 kcal/mol

C[S+](C)[CH2-:2].O=C/[CH:1]=C\CF → C[S+](C)[CH3:2].[O-]C=[C:1]=CCF (hydrogen transfer between molecules): broken C1-H3; formed H3-C2; barrier 28 ± 1 kcal/mol, ΔE 12 ± 1 kcal/mol

C#C[C:1](CCC)([NH2:2])[F:3] → C#C[C:1](CCC)=[NH:2].[FH:3] (loss of hydrogen fluoride): broken C1-F3, N2-H4; formed F3-H4; barrier 43 ± 1 kcal/mol, ΔE 11 ± 1 kcal/mol

C#C[C:1](N)([F:2])[CH2:3]CC → C#C/[C:1](N)=[CH:3]/CC.[FH:2] (loss of hydrogen fluoride): broken C1-F2, C3-H4; formed F2-H4; barrier 46 ± 1 kcal/mol, ΔE 14 ± 1 kcal/mol

CCC[C:2](N)(C#[CH:1])[F:3] → CCC[C:2](N)=C=[CH:1][F:3] ([1,3] shift of a group): broken C2-F3; formed C1-F3; barrier 52 ± 1 kcal/mol, ΔE 4 ± 1 kcal/mol

C[CH2:4][CH2:3][C:2](N)(F)C#[CH:1] → C[CH:4]=[CH2:3].N[C:2](F)=C=[CH2:1] (loss of propene): broken C2-C3, C4-H5; formed C1-H5; barrier 63 ± 1 kcal/mol, ΔE 30 ± 1 kcal/mol

C#[C:1][C:2](F)(CCC)[NH2:3] → C#[CH:1].CCC[C:2](F)=[NH:3] (loss of acetylene): broken C1-C2, N3-H4; formed C1-H4; barrier 74 ± 1 kcal/mol, ΔE 16 ± 1 kcal/mol

COc1cc[c:3](N2C[CH2:2]C=[CH:1]2)[cH:4]c1 → COC1=C[CH2:4][C@:3]2(C=C1)N1C[CH:2]=C[C@@H:1]12 (rearrangement): broken C2-H5; formed C1-C3, C4-H5; barrier 72 ± 1 kcal/mol, ΔE 39 ± 1 kcal/mol